Calculated reaction energies (gas phase, electronic energies; relative to separate molecules)

From C/N=C1\OC(Br)=C2OC1S2
→ C/N=C1\O[C@]2(Br)[C]O[C@H]1S2: ΔE -79 ± 3 kJ/mol
→ C/N=c1/c[o+]c([S-])c(Br)o1: ΔE -103 ± 9 kJ/mol

From C=NC#CNN.F[C@H]1O[C@H]2S[C@@H]12
→ C=NC1=C(NN)S[C@H]2[C@@H](F)O[C@@H]12: ΔE -326 ± 4 kJ/mol
→ CN=C=C(NN)[C@]1(F)O[C@H]2S[C@H]21: ΔE -159 ± 4 kJ/mol
→ CN=C=C(NN)[C@@]12S[C@@H]1O[C@@H]2F: ΔE -160 ± 4 kJ/mol
→ CN=C=C(NN)[C@@]12O[C@H](F)[C@@H]1S2: ΔE -165 ± 4 kJ/mol
→ NNC=C=NC[C@@]12O[C@H](F)[C@@H]1S2: ΔE -154 ± 4 kJ/mol